Isomers by computed energy, eV (gas phase, electronic energies; best shapes found; ±0.03 eV)

CC1(C(=O)O)CC(=N)O1  0.00
CC1OC(=N)COC1=O  0.03
CC1=C(O)OCC(=N)O1  0.89
C/C(O)=C(\O)OCC#N  1.37
CC1=C(O)OC=C(N)O1  1.43
CC(=C=O)OC(=N)CO  1.59

---

CC1NC=NN=CS1  0.00
C/C=N/C=N\N=C/S  0.26
CC1N=CN=NCS1  0.51
C=NC(C)/[S+]=C/N=[N-]  0.77
CC1N[C]NN=CS1  0.92

---

CC=C=C1C(=O)CS/C1=C/C  0.00
CC#CC1(/C=C\C)SCC1=O  0.91
CC#CC(=C=CC)C(=O)CS  1.34
C/C=C1/C2=C(C)OC(CS)=C21  2.43

---

NO[C@@]1(F)CC[C@@]1(Cl)Br  0.00
NO/C(F)=C(/Br)CCCl  0.11
NOC(F)(Cl)C1(Br)CC1  0.23

---

CC=C=CC1(C)CNC1=O  0.00
C#CC(C)OC(=N)C(=C)C  0.72
C#C[C@@H](C)OC1=NC[C@H]1C  1.26
C#CC(C)OC1=C(C)CN1  1.92

---

C/C(CO)=N/C/N=C/O  0.00
C/C(CO)=N/C=N/CO  0.27
CC12CON(CN1)CO2  1.25
CC1=NCN(CO)OC1  1.27
CC1=NCN(O)COC1  1.63
C=C(C)N(CO)CN=O  2.20
C=N/C(C)=C\ONCO  2.32

---

CC(C)=C(Br)C1=COCC1  0.00
CC(C)=C(Br)C1(C=O)CC1  0.24
C=C(C)C(Br)=C=COCC  1.29

---

CCC1OCO/C1=N\N  0.00
CCC(=O)/C(=N/N)OC  0.06
C/C=C/C(=N/N)OCO  0.41
CCC(OC)C(=O)N=N  0.77
CCC1=C(NN)OCO1  0.79

---

C=NC(O)(F)N[SiH2]O  0.00
CN(N[SiH2]O)C(=O)F  0.29
CN(O[SiH2]O)C(=N)F  1.11
CN([O-])/C(F)=[NH+]/[SiH2]O  1.83
CN1OC1(F)N[SiH2]O  1.87

---

FC/[O+]=C1/CCCO1  0.00
C=CC/C(O)=[O+]/CF  0.68
CC1C/C(=[O+]/CF)O1  0.77